Calculated barriers (electronic energies, gas phase; relative to separate molecules)

C=CO.[SiH3]c1ccco1
→ O[C@H]1C[C@@]2([SiH3])C=C[C@@H]1O2: activation energy 124 ± 3 kJ/mol  ([4+2] cycloaddition)
→ O=CCC1CC=C([SiH3])O1: activation energy 143 ± 3 kJ/mol  (addition)
→ O=CC[C@H]1C=CO[C@@H]1[SiH3]: activation energy 147 ± 3 kJ/mol  (addition)
→ O=CCC1([SiH3])CC=CO1: activation energy 150 ± 3 kJ/mol  (addition)
→ C=COC1([SiH3])CC=CO1: activation energy 209 ± 3 kJ/mol  (addition)
→ C=COC1([SiH3])C=CCO1: activation energy 227 ± 3 kJ/mol  (addition)
→ C=C(O)[C@H]1C=C[C@H]([SiH3])O1: activation energy 229 ± 3 kJ/mol  (addition)

---

C=CO.N#Cc1ccc(-c2ccco2)cc1
→ N#CC1=C[C@H]2C[C@H](O)[C@H]3C=COC3=C2C=C1: activation energy 169 ± 5 kJ/mol  ([4+2] cycloaddition)
→ N#CC1(CC=O)C=CC(c2ccco2)=CC1: activation energy 210 ± 5 kJ/mol  (addition)

---

C=CO.CCc1ccco1
→ CCC1(CC=O)CC=CO1: activation energy 142 ± 2 kJ/mol  (addition)
→ CCC1=CCC(CC=O)O1: activation energy 145 ± 2 kJ/mol  (addition)
→ CCC1=CC(CC=O)CO1: activation energy 145 ± 2 kJ/mol  (addition)
→ C/C=C1\OC=C[C@H]1[C@H](C)O: activation energy 177 ± 2 kJ/mol  (addition)
→ CCC1(/C=C\O)C=CCO1: activation energy 209 ± 2 kJ/mol  (addition)